Lowest calculated barriers found (gas phase, no zero-point energy; products apart; ±1.5 kJ/mol)

{
  "reactant": "CC(C)=C(O)CCC=O",
  "reactions_kj_mol": [
    {
      "product": "CC1(C)C(=O)CCC1O",
      "barrier": 128,
      "reaction_energy": -74
    },
    {
      "product": "CC(C)/C(O)=C\\C=C/O",
      "barrier": 273,
      "reaction_energy": 29
    },
    {
      "product": "C=CC(O)=C(C)C.C=O",
      "barrier": 336,
      "reaction_energy": 130,
      "type": "loss of formaldehyde"
    },
    {
      "product": "CCC(OC=O)=C(C)C",
      "barrier": 350,
      "reaction_energy": -25
    },
    {
      "product": "CC(C)=C=CCC=O.O",
      "barrier": 353,
      "reaction_energy": 123,
      "type": "loss of water"
    }
  ]
}